Computed reactions, easiest found (gas phase, electronic energies; products apart; closed-shell steps only; from a machine-learned potential)

reaction, barrier, reaction energy (kcal/mol)
C=CC(O)N(C)C(=C)CC -> C=C(CC)NC.C=CC=O | 44 ± 1 | 9 ± 1
C=CC(O)N(C)C(=C)CC -> C=C[C-](O)/[N+](C)=C(\C)CC | 46 ± 1 | 27 ± 1
C=CC(O)N(C)C(=C)CC -> C=[C-]C(O)[NH+](C)C(=C)CC | 75 ± 1 | 64 ± 1
C=CC(O)N(C)C(=C)CC -> CCC1=N[C@H](O)[C@H](C)CC1 | 84 ± 2 | -34 ± 1
O=NC1C(=O)C2=C1N2 -> O=C=C1NC12C=NO2 | 12 ± 1 | -67 ± 1
O=NC1C(=O)C2=C1N2 -> O=C=C1N/C1=C/N=O | 19 ± 2 | -60 ± 1
C=C(N)N(CC)OC -> C=O.CC/N=C(/C)N | 28 ± 1 | -32 ± 1
C=C(N)N(CC)OC -> C=O.CC/N=C(\C)N | 32 ± 1 | -30 ± 1
C=C(N)N(CC)OC -> C=C.CO/N=C(/C)N | 47 ± 1 | 3 ± 1
C=C(N)N(CC)OC -> CCN(OC)C(C)=N | 58 ± 1 | -9 ± 1
C=C(N)N(CC)OC -> C=C(N)/N=C\C.CO | 62 ± 1 | -19 ± 1
C/C=C1\CONC1=N -> C/C=C1\CON=C1N | 49 ± 1 | -11 ± 1
BN[C@H](F)[C@@]1(Cl)C[C@@H]1N -> BNC(F)C(=C)C=N.Cl | 30 ± 1 | 5 ± 1
BN[C@H](F)[C@@]1(Cl)C[C@@H]1N -> BN[C@H](F)[C@](C)(Cl)C=N | 89 ± 1 | -13 ± 1
C=C=C(C)N1CO1 -> C=C/C(C)=N\C=O | 21 ± 2 | -77 ± 1
C=C=C(C)N1CO1 -> C#C/C(C)=N\CO | 27 ± 2 | -46 ± 1
C=C=C(C)N1CO1 -> C=C1OCN=C1C | 28 ± 2 | -82 ± 1